Calculated reaction energies (gas phase, electronic energies; products apart; machine-learned potential, ±0.03 eV)

product, reaction energy (eV)

# C[C@@H]1C=C(Br)C(F)=C[C@@]1(C)O
CC1=CC(Br)=C(F)CC1(C)O	-0.14  ([1,5] hydrogen shift)
Cc1cc(F)c(Br)cc1C.O	-0.93  (loss of water)
CC1=CC(F)=C(Br)[C@H](O)[C@H]1C	-0.12  ([1,5] shift of a group)
C[C@@H]1CC(Br)=C(F)[C@H]2O[C@@]12C	0.45
C[C@H]1C(F)=C(Br)C=C[C@]1(C)O	-0.06  ([1,5] shift of a group)
C[C@@]1(O)CC(F)=C(Br)[C@H]2C[C@H]21	0.21